Calculated start, saddle point and product (gas phase, no zero-point energy; ±0.5 kcal/mol)

Cl[C@@H]1CC[C@@H]2N[C@@H]12 → ClC1[CH-][NH+]=CCC1 (ring opening)

Start (Å)
Cl -0.99 0.87 -2.60
C -0.86 0.49 -0.85
C 0.40 1.21 -0.20
C 1.00 0.20 0.87
C -0.23 -0.71 0.96
N -0.86 -1.95 0.46
C -0.47 -0.91 -0.50
H -1.79 0.82 -0.40
H 0.11 2.16 0.26
H 1.13 1.44 -0.98
H 1.89 -0.29 0.50
H 1.24 0.69 1.81
H -1.03 -0.16 1.44
H -0.23 -2.73 0.30
H 0.45 -1.16 -1.02

Saddle point (Å), 5.2 kcal/mol above the start
Cl -0.83 0.92 -2.65
C -0.76 0.40 -0.92
C 0.32 1.22 -0.14
C 0.84 0.21 0.93
C -0.28 -0.82 1.04
N -0.67 -1.93 0.19
C -0.27 -1.00 -0.77
H -1.76 0.55 -0.52
H -0.12 2.12 0.29
H 1.12 1.53 -0.82
H 1.79 -0.23 0.62
H 0.98 0.68 1.90
H -1.18 -0.36 1.45
H -0.09 -2.75 0.18
H 0.73 -1.11 -1.18

Product (Å), -41.2 kcal/mol from the start
Cl -0.32 1.00 -2.81
C -0.50 0.38 -1.15
C 0.28 1.24 -0.16
C 0.60 0.45 1.13
C -0.18 -0.81 1.29
N -0.28 -1.56 0.17
C -0.17 -1.07 -1.08
H -1.56 0.49 -0.91
H -0.30 2.14 0.05
H 1.22 1.56 -0.63
H 1.66 0.16 1.07
H 0.48 1.08 2.01
H -0.21 -1.35 2.22
H -0.47 -2.54 0.28
H -0.43 -1.74 -1.89

Changing bonds at start, saddle and product (Å; atoms numbered as listed): C5-C7 1.49, 1.82, 2.38